Calculated start, saddle point and product (electronic energies, gas phase; machine-learned potential, ±0.7 kcal/mol)

CS(=O)(=O)OCCC=O → C=CC=O.CS(=O)(=O)O

17
reactant, positions in Å
C 0.066 0.856 -1.625
C 0.670 0.493 -0.279
O 0.651 -0.939 -0.093
S -0.576 -1.572 0.681
C -0.029 -1.496 2.352
O -1.705 -0.712 0.535
O -0.625 -2.928 0.277
C 0.032 2.354 -1.768
O 0.801 2.981 -2.455
H -0.952 0.469 -1.661
H 0.659 0.429 -2.430
H 0.132 0.978 0.535
H 1.720 0.768 -0.233
H 0.156 -0.460 2.621
H -0.828 -1.905 2.963
H 0.872 -2.095 2.444
H -0.740 2.876 -1.174

17
transition state, 39.8 kcal/mol above the reactant
C 0.488 0.894 -1.399
C 1.515 0.214 -0.719
O 0.888 -1.369 0.160
S -0.557 -1.579 0.428
C -0.865 -0.878 2.010
O -1.326 -0.738 -0.533
O -0.951 -2.939 0.454
C 0.076 2.205 -0.860
O -0.473 3.068 -1.497
H -0.525 0.128 -1.003
H 0.432 0.783 -2.477
H 1.884 0.615 0.215
H 2.206 -0.413 -1.257
H -0.562 0.166 2.002
H -1.929 -0.964 2.208
H -0.292 -1.443 2.739
H 0.296 2.347 0.219

17
product, 7.2 kcal/mol relative to the reactant
C 0.764 1.372 -1.755
C 1.709 0.590 -1.220
O 0.902 -1.623 0.804
S -0.505 -1.864 0.785
C -1.218 -1.215 2.254
O -1.136 -0.921 -0.319
O -1.024 -3.165 0.569
C 0.381 2.633 -1.097
O -0.468 3.382 -1.519
H -0.453 -0.301 -0.619
H 0.258 1.126 -2.680
H 2.197 0.868 -0.295
H 2.015 -0.341 -1.674
H -0.916 -0.179 2.366
H -2.297 -1.306 2.181
H -0.837 -1.818 3.075
H 0.932 2.860 -0.166

Bond lengths, start to saddle to product (Å; atoms in order): C1-H10 1.09, 1.33, 2.36; C2-O3 1.44, 1.92, 3.11; O6-H10 2.60, 1.27, 0.97